Addition, calculated reaction energy and barrier (gas phase, no zero-point energy; relative to separate molecules; closed-shell steps only; machine-learned potential)

reaction energy, barrier in kJ/mol
C#CC#CPC.SNNC#CCl | C=C(C#CPC)C(Cl)=C=NNS | -250 ± 4 | 111 ± 4
CC(=O)OCS(=O)(=O)Cl.Cl | CC(O)(Cl)OCS(=O)(=O)Cl | 20 ± 3 | 118 ± 3
O=COO.O=S(=O)(Cl)CCCl | O=COOS(=O)(O)(Cl)CCCl | 137 ± 3 | 161 ± 3
O=COO.O=S(=O)(Cl)Cc1ccc(F)cc1 | O=COOS(=O)(O)(Cl)Cc1ccc(F)cc1 | 120 ± 5 | 166 ± 5
O=C(O)CS(=O)(=O)Cl.c1ccoc1 | O=C(O)C=S(=O)(Cl)OC1CC=CO1 | 134 ± 4 | 175 ± 4
O=CO.O=S(=O)(Cl)Cc1cccs1 | O=CO[C@@H]1C=CS[C@H]1CS(=O)(=O)Cl | 26 ± 4 | 177 ± 4
NC(=O)CS(=O)(=O)Cl.NN | NNS(=O)(O)(Cl)CC(N)=O | 108 ± 3 | 185 ± 3
CC(=O)CS(=O)(=O)Cl.c1cc[nH]c1 | CC(O)(CS(=O)(=O)Cl)n1cccc1 | -51 ± 4 | 199 ± 4
CN.O=S(=O)(Cl)CS | CNS(=O)(O)(Cl)CS | 113 ± 2 | 204 ± 2
C1=CCC=C1.CC(=O)NCS(=O)(=O)Cl | C/C(=N/CS(=O)(=O)Cl)OC1CC=CC1 | 10 ± 4 | 215 ± 4
C=CC(=C)C.O=S(=O)(Cl)CCCl | C/C=C(/C)CC(Cl)CS(=O)(=O)Cl | -95 ± 4 | 228 ± 9
O=S(=O)(Cl)Cc1ccncc1.S | O=S(=O)(Cl)C[C@@H]1C=CN=C[C@H]1S | 65 ± 4 | 281 ± 4
COc1ccc(CS(=O)(=O)Cl)cc1.P | COc1ccc(C[SH](=O)(Cl)OP)cc1 | 128 ± 4 | 314 ± 4
O=S(=O)(Cl)CCl.Oc1ccccc1 | O=S(Cl)(=CCl)OC1C=CC(O)=CC1 | 259 ± 4 | 330 ± 4
C=CC(=C)C.COC(=O)CS(=O)(=O)Cl | C=C/C(C)=C\S(=O)(O)(Cl)CC(=O)OC | 191 ± 4 | 331 ± 5